Calculated relative energies of isomers, kcal/mol (electronic energies, gas phase; best shapes found; from a machine-learned potential)

isomer,energy
C=C1C/C(=C/C)C=C2SC12,0.0
C=C1CC2=CC(=S)[C@H]1[C@H]2C,21.9 ± 0.7
C[C@@H]1[C@@H]2C(=S)[C@H]3C[C@@]24C[C@@]314,43.9 ± 0.7

---

isomer,energy
C/N=C/N(N)CC(=O)NC,0.0
C/N=C(\O)CN(N)/C=N/C,15.6 ± 0.7
CN1CN(N)CC(=O)N1C,23.7 ± 0.7
C=NCN(N)C/C(O)=N/C,30.7 ± 0.7
C=C([O-])N(C)N(C)CN=[NH2+],88.6 ± 2.1

---

isomer,energy
C=N[C@@H](N)[C@@H](C)SNNC=O,0.0
C=N[C@]1(N)[C@@H](O)NNS[C@@H]1C,5.3 ± 0.8
C=N[C@](N)(C=O)[C@@H](C)SNN,17.8 ± 0.8

---

isomer,energy
C=C=C1COC(=O)C1=C,0.0
C=C=C(C=O)C(C)=C=O,14.8 ± 0.4
C#C/C(C=O)=C(/C)C=O,19.8 ± 0.4
C#C/C(=C\O)C(C)=C=O,25.3 ± 0.4
C=C1C2=COC(=O)C12C,40.5 ± 0.4
C#CC1(C=O)C(C)=C1O,58.2 ± 0.4

---

isomer,energy
O=C1CCOC(Cl)=NO1,0.0
O=NCCC(=O)C(=O)Cl,10.8 ± 0.6
O=NC1(Cl)OCCC1=O,18.4 ± 0.6
O=C=CCO/C(Cl)=N\O,21.9 ± 0.6
C=CC(=O)C(O)(Cl)N=O,22.3 ± 0.6
O=NC1(Cl)OCC=C1O,23.7 ± 0.6
O=[N+]1OCCC([O-])=C1Cl,33.6 ± 0.6
O=C=C(Cl)OCCN=O,52.7 ± 0.6

---

isomer,energy
CC(=O)[C@H]1[C@@H](F)OC[C@]1(F)Cl,0.0
C/C(O)=C1/[C@@H](F)OC[C@]1(F)Cl,4.6 ± 0.8
C=C(O)[C@H]1[C@@H](F)OC[C@]1(F)Cl,9.5 ± 0.8
CC(=O)/C(=C/F)C(F)(Cl)CO,17.3 ± 0.8

---

isomer,energy
CPCP(C)C(C)Br,0.0
C=C[PH](C)(Br)CPC,17.7 ± 0.6
CC(Br)[PH]1(C)CP1C,40.7 ± 0.6

---

isomer,energy
O=NC1=CSCCS1,0.0
C1CSC2ON=C2S1,3.5 ± 0.6
C=CS/C=C(\S)N=O,21.3 ± 0.6
C=CSCC(=S)N=O,25.1 ± 2.1
C=CSC(C=S)N=O,27.8 ± 0.6

---

isomer,energy
COC(=O)SC(N)CBr,0.0
COC(=S)OCC(N)Br,17.7 ± 0.7
CO[C@]1(Br)OC[C@H](N)S1,20.9 ± 0.7
COC(S)(Br)OCC=N,40.8 ± 0.7
CO[C@]1(Br)O[CH-][C@H]([NH3+])S1,85.4 ± 0.7

---

isomer,energy
C=C(CF)SP,0.0
FCC1(P)CS1,5.7 ± 0.4
FC1(P)CCS1,6.0 ± 0.4
FCC(=P)CS,7.9 ± 0.4
F/C=C(\P)CS,8.6 ± 0.4